Loss of isocyanic acid: 6 computed examples (gas phase, no zero-point energy; products apart; closed-shell steps only; machine-learned potential, ±0.6 kcal/mol)

barrier, reaction energy in kcal/mol
CCC(/C=N\F)SC(=N)O | CCC(S)/C=N\F.N=C=O | 45.4 | +1.7
C=CC(C(N)=O)S(C)=O | C=C[CH-][S+](C)O.N=C=O | 50.7 | +41.9
O=C=NC(O)Cl | N=C=O.O=CCl | 51.1 | +4.3
C=CC(C(N)=O)S(C)=O | C/C=C\S(C)=O.N=C=O | 62.7 | +19.7
CC(C)(F)C#CC(N)=O | C#CC(C)(C)F.N=C=O | 74.7 | +15.8
C=C1NCC1(C)C(N)=O | C=C1NCC1C.N=C=O | 86.7 | +19.2